Loss of propene, calculated barrier and reaction energy (gas phase, electronic energies; products apart; closed-shell steps only; from a machine-learned potential, ±3 kJ/mol)

barrier, reaction energy in kJ/mol
CC#CPCCC → C=CC.CC=C=P: 214, 109
C/C(N)=C(\F)C(C)C → C/C(N)=C\F.C=CC: 488, 117
C/C=C(\Cl)N(N)C(C)C → C=CC.CC/C(Cl)=N/N: 206, 24
C=CC[C@H]1CON[C@@H](C)C1 → C=CC.CC1C=CCON1: 281, 106
CCCO/C(=C/N)CC → C=CC.CCC(=O)CN: 201, 16